[1,4] hydrogen shift: 6 computed examples (gas phase, no zero-point energy; closed-shell steps only)

barrier, reaction energy in eV
C/N=C(/C(N)=O)C(C)N → C/[NH+]=C(/C(=N)[O-])C(C)N: 1.33 ± 0.03, 0.99 ± 0.03
N#CN(CO)CCl → N=[C-]/[N+](=C/Cl)CO: 3.53 ± 0.02, 2.63 ± 0.02
C#CSCC1(Br)OCCO1 → C=[C-]/[S+]=C\C1(Br)OCCO1: 3.09 ± 0.03, 1.48 ± 0.03
NN(C=C=S)C1[C]N=CC1 → NN(C=C=S)C1=C=NCC1: 2.31 ± 0.09, -0.58 ± 0.09
CO/C=[NH+]/C(C)=O → CO[C]NC(C)=[OH+]: 1.43 ± 0.02, 1.32 ± 0.02
CCC(=C=O)OCN → CC/C(=C\[O-])OC=[NH2+]: 1.38 ± 0.02, 0.91 ± 0.02